Computed barriers for different R in [R]CC(=O)C=C(O)CC=C ([1,5] hydrogen shift) (electronic energies, gas phase; lowest routes found; ±3 kJ/mol)

R = phenyl: C=CC/C(O)=C/C(=O)Cc1ccccc1 → C=CCC(=O)/C=C(\O)Cc1ccccc1

barrier relative to R = H, reaction energy (kJ/mol)
difluoromethyl: -1, 1
H: 0, 0
carbamoyl: 1, 5
phenyl: 2, -2
bromo: 4, 2
(R = H: 15 kJ/mol)